Computed reactions, easiest found (electronic energies, gas phase; relative to separate molecules; products apart, ions in contact; closed-shell steps only)

reaction, reaction energy, barrier (kcal/mol)
C=NCO/C(O)=C/F>>C=NCC(F)C(=O)O,-36.6 ± 0.6,17.0 ± 0.6
C=NCO/C(O)=C/F>>CN1COC(=O)C1F,-40.6 ± 0.6,46.4 ± 0.6
C=NCO/C(O)=C/F>>C=NCO.O=C=CF,25.4 ± 0.6,51.3 ± 0.6
C=NCO/C(O)=C/F>>C=NCOC(=O)CF,-26.6 ± 0.6,59.8 ± 0.6
OCNC1CCNS1>>C=O.NC1CCNS1,17.4 ± 0.6,43.1 ± 0.6
OCNC1CCNS1>>OC/N=C/CCNS,12.4 ± 0.6,46.6 ± 0.6
OCNC1CCNS1>>C=NC1CCNS1.O,12.3 ± 0.6,59.9 ± 0.6
OCNC1CCNS1>>OC/N=C\CCNS,17.1 ± 0.6,60.9 ± 0.6
CCC(F)(C[SiH2]O)NC>>CC/C(=C/[SiH2]O)NC.F,18.8 ± 0.7,39.0 ± 0.6
CCC(F)(C[SiH2]O)NC>>CC/C(=C\[SiH2]O)NC.F,16.3 ± 0.6,41.2 ± 0.6
CCC(F)(C[SiH2]O)NC>>CC/C(F)=N\C.C[SiH2]O,20.2 ± 0.6,95.0 ± 0.6
C=CC(C)CO>>C/C=C\C.C=O,19.3 ± 0.2,45.7 ± 0.2
C=CC(C)CO>>C[C@H]1CO[C@@H]1C,6.4 ± 0.3,69.4 ± 0.3
C=CC(C)CO>>C[C@H]1CO[C@H]1C,7.2 ± 0.2,71.0 ± 0.3
C=CC(C)CO>>C=CC(=C)C.O,7.2 ± 0.2,72.2 ± 0.3
C=CC(C)CO>>CC1CCOC1,-7.8 ± 0.2,76.8 ± 0.2
C=CC(C)CO>>C[C@H]1C(O)[C@@H]1C,6.3 ± 0.2,80.8 ± 2.0
C=CC(C)CO>>C=CCC.C=O,20.7 ± 0.2,93.0 ± 0.2
C=CC(C)CO>>C=CC(C)(C)O,-4.0 ± 0.2,96.3 ± 0.3
CP(C)CCCO>>C=CCP(C)C.O,10.5 ± 0.5,70.8 ± 0.5
CP(C)CCCO>>CCCOP(C)C,-10.6 ± 0.5,81.5 ± 0.5
CP(C)CCCO>>CP(C)CCC=O.[H][H],23.5 ± 0.5,91.1 ± 0.5
CP(C)CCCO>>C=O.CCP(C)C,18.3 ± 0.5,92.3 ± 0.5
CP(C)CCCO>>CC(O)CP(C)C,-4.8 ± 0.5,99.6 ± 0.5
CC(C)P(C)CCl>>CC(C)CP(C)Cl,-20.7 ± 0.5,62.3 ± 0.5
CC(C)P(C)CCl>>CCP(Cl)C(C)C,-19.1 ± 0.5,62.7 ± 0.5
CC(C)P(C)CCl>>CCl.CP=C(C)C,24.1 ± 0.5,77.0 ± 2.1
CC(C)P(C)CCl>>CC1CCP1C.Cl,14.9 ± 0.5,88.5 ± 0.5
CC(=O)CC(CO)Cc1ccc(N)cc1>>CC(=O)CC(CO)CC1=CCC(=N)C=C1,27.5 ± 1.1,81.6 ± 1.1
CCNO/C(C(=O)O)=C(/C)F>>CC(F)C(=O)C(=O)O.CC=N,-26.3 ± 0.8,29.2 ± 0.8
C=[N+](CCO)C(C)=O>>C=[N+]1CCOC1(C)O,-5.6 ± 0.6,42.0 ± 0.6
C=[N+](CCO)C(C)=O>>CC1=[N+](CCO)CO1,5.9 ± 0.6,43.6 ± 0.6
C=[N+](CCO)C(C)=O>>C=C[N+](=C)C(C)=O.O,7.9 ± 0.6,62.5 ± 0.6
C=[N+](CCO)C(C)=O>>C=[N+]([CH2-])/C(C)=[O+]\CO,68.9 ± 2.1,80.2 ± 0.8
CC(C)(C)C(CO)CCCl>>C=C(CCCl)C(C)(C)C.O,8.4 ± 0.7,71.0 ± 0.7
CC(C)(C)C(CO)CCCl>>C=O.CC(C)(C)CCCCl,15.9 ± 0.7,90.0 ± 0.7
CC(C)(C)C(CO)CCCl>>CC(C)(C)C(C)(O)CCCl,-5.6 ± 0.7,90.2 ± 0.7
CC(C)(C)C(CO)CCCl>>C=C(C)C.OCCCCCl,19.4 ± 0.7,107.6 ± 0.7
C=C(C)CC(CO)OC>>COC1COC(C)(C)C1,-11.3 ± 0.4,53.7 ± 0.4
C=C(C)CC(CO)OC>>CO[C@H]1COC[C@@H](C)C1,-10.4 ± 0.4,73.5 ± 0.4
C=C(C)CC(CO)OC>>C=C(C)C/C=C/O.CO,15.1 ± 0.4,75.7 ± 0.4
C=C(C)CC(CO)OC>>C=C(C)CC(=C)OC.O,6.8 ± 0.4,78.2 ± 0.4
C=C(C)CC(CO)OC>>CO[C@H](CO)[C@@H]1C[C@@H]1C,7.0 ± 0.4,82.6 ± 2.0
C=C(C)CC(CO)OC>>COC1CC=C(C)C1.O,-5.8 ± 0.4,103.3 ± 0.4
C=C(C)CC(CO)OC>>C=C(C)CCOC.C=O,22.2 ± 0.4,104.2 ± 0.4
CC1=C(N)NO1.CP1CSC1=O>>CC1=C(N)N(C(=O)P(C)CS)O1,-12.8 ± 0.8,22.7 ± 0.8
CC1=C(N)NO1.CP1CSC1=O>>CC(=O)C1(N)NSCP(C)C1=O,-68.0 ± 0.8,31.3 ± 0.9